Isomers, calculated energies in kcal/mol (gas phase, no zero-point energy; best shapes found; from a machine-learned potential)

COC(=O)CC(Oc1ccccc1)C(=O)[O-] < CO/C([O-])=C\C(Oc1ccccc1)C(=O)O < COC(=O)CC([O-])C(=O)Oc1ccccc1
0.0, 18.3 ± 0.7, 28.2 ± 0.7

---

CC(C)C(=O)[O-] < CC(C)=C([O-])O < C/C=C(\[O-])OC < C[C@H]1C[C@]1([O-])O
0.0, 25.5 ± 0.2, 39.8 ± 0.2, 53.7 ± 0.2

---

C/C=C/C(F)(CC)OC(C)=O < C=C(C)C(F)(CC)OC(C)=O < CCC(F)(OC(C)=O)C1CC1 < C[C@]1(O)CC[C@](F)(C2CC2)O1 < CC[C@]1(F)O[C@@](C)(O)[C@H]2C[C@H]21 < C=C(O)OC(F)(CC)C1CC1
0.0, 0.7 ± 0.8, 4.9 ± 0.8, 5.5 ± 0.8, 7.0 ± 0.8, 31.3 ± 0.8

---

CC1(O)CCN=C1N < CC(=O)CC/N=C/N < CC/N=C(/N)C(C)=O < CC(O)CCN=C=N < C[C@]12CCN[C@@]1(N)O2
0.0, 8.3 ± 0.6, 12.4 ± 0.6, 20.4 ± 0.6, 21.1 ± 0.6

---

CC1CSCC1=C=O ≈ O=C[C@]12CSC[C@H]1C2 < C=C(C)C(=C=O)CS < O=C1C[C@H]2CSC[C@H]12 < C/C=C/SCC=C=O < C=CCSCC#CO
0.0, 0.0, 12.2 ± 0.6, 12.6 ± 0.6, 17.1 ± 0.6, 51.0 ± 0.6

---

C=C(C)C(CC(C)(C)C)C(=O)[O-] < C=C(C)/C(CC(C)(C)C)=C(/[O-])O < C=C(C)O/C([O-])=C/CC(C)(C)C < C[C-]1COC(=O)C1CC(C)(C)C
0.0, 14.1 ± 0.5, 29.4 ± 0.5, 43.1 ± 0.5

---

C=CC#C[C@H]1CCNC[C@H]1C < C=CC=C=CC(C)CNC=C < C=CC#C[C@@H](C)[C@H](C)CN=C < C=CC#CC(CC)CCN=C < CC=C=C1[C@@H]2[C@H](C)CNC[C@H]12
0.0, 16.7 ± 0.8, 17.0 ± 0.8, 18.3 ± 0.8, 18.5 ± 0.8

---

CN([SiH3])C(=O)SC1(F)N=C1N < CN1NC(F)(C(=N)[SiH3])SC1=O < CN1C(=O)S[C@]2(F)N1[C@]2(N)[SiH3] < CN1C(=O)SC(F)([C]N)N1[SiH3]
0.0, 12.1 ± 0.8, 27.2 ± 0.8, 31.1 ± 0.8

---

CS(=O)(=O)CC(C(=O)[O-])c1ccc(C(F)(F)F)cc1 < CS(=O)(=O)C/C(=C(\[O-])O)c1ccc(C(F)(F)F)cc1 < COC(=O)C(CS(=O)[O-])c1ccc(C(F)(F)F)cc1 < CS(=O)([O-])=CC(C(=O)O)c1ccc(C(F)(F)F)cc1
0.0, 6.9 ± 1.3, 17.9 ± 1.3, 22.4 ± 1.3

---

CC(N)C1(C(N)=O)CC1 < CC(N)C1=C(N)OCC1 < CC(N)C(=C=N)CCO
0.0, 12.9 ± 0.6, 35.6 ± 0.6